Loss of chloride, calculated reaction energy (gas phase, no zero-point energy; products in contact; closed-shell steps only; from a machine-learned potential)

(reaction energy; kcal/mol)
C=CCN(C)C(C)(Cl)NC → CC1=[N+](C)C(C)CN1C.[Cl-]: -27.3 ± 0.7
C=CCC(C)(N)NCl → C=CC/C(N)=[NH+]\C.[Cl-]: -32.2 ± 0.6
CN1COC(Cl)(OCl)C(Cl)=N1 → C=[N+](C)/N=C(/Cl)C(=O)OCl.[Cl-]: 19.2 ± 0.8
OC(O)(CCl)c1ccncc1 → OC(=[OH+])Cc1ccncc1.[Cl-]: -8.6 ± 0.8
CN1COC(Cl)(OCl)C(Cl)=N1 → CN(COC(=O)Cl)[N+]#CCl.[Cl-]: 42.0 ± 2.1